Substituent effects on [R]c1ccco1 with hydrogen fluoride (addition), computed (gas phase, no zero-point energy; relative to separate molecules; closed-shell steps only; lowest routes found; ±0.6 kcal/mol)

R = amino: F.Nc1ccco1 → N[C@H]1C=C[C@H](F)O1

| R | barrier (kcal/mol) | reaction energy (kcal/mol) |
|---|---|---|
| amino | 50.0 | -2.6 |
| acetamido | 50.0 | -0.5 |
| carboxymethyl | 51.5 | -1.3 |
| aminomethyl | 52.6 | 0.0 |
| carboxy | 55.7 | 3.8 |